Easiest reactions found, calculated (electronic energies, gas phase; products apart)

Start: CC1CNC(=O)C1
→ CC1CN=C(O)C1: barrier 216 ± 2 kJ/mol, ΔE 49 ± 2 kJ/mol  ([1,3] hydrogen shift)
→ CC1C=C(O)NC1: barrier 322 ± 2 kJ/mol, ΔE 113 ± 2 kJ/mol  ([1,3] hydrogen shift)
→ CC(C=C=O)CN: barrier 347 ± 2 kJ/mol, ΔE 151 ± 2 kJ/mol
→ C=CCNC(=C)O: barrier 361 ± 2 kJ/mol, ΔE 181 ± 2 kJ/mol
→ CC1(CN)CC1=O: barrier 387 ± 2 kJ/mol, ΔE 226 ± 2 kJ/mol
→ CC(C=N)CC=O: barrier 396 ± 2 kJ/mol, ΔE 132 ± 2 kJ/mol
→ CC(C)CN=C=O: barrier 422 ± 2 kJ/mol, ΔE 46 ± 2 kJ/mol
→ O[C@]12C[C@H](CN1)C2: barrier 426 ± 2 kJ/mol, ΔE 174 ± 2 kJ/mol
→ C=NC(=O)CCC: barrier 475 ± 2 kJ/mol, ΔE 112 ± 2 kJ/mol

---

Start: CO/C(O)=C/CO
→ C=CC(=O)OC.O: barrier 84 ± 1 kJ/mol, ΔE -53 ± 1 kJ/mol  (loss of water)
→ CO.O=C=CCO: barrier 201 ± 1 kJ/mol, ΔE 73 ± 1 kJ/mol  (loss of methanol)
→ COC(=O)CCO: barrier 222 ± 1 kJ/mol, ΔE -112 ± 1 kJ/mol  ([1,3] hydrogen shift)
→ CC(CO)C(=O)O: barrier 298 ± 8 kJ/mol, ΔE -156 ± 1 kJ/mol  ([1,3] shift of a group)
→ C=C=C(O)OC.O: barrier 327 ± 1 kJ/mol, ΔE 131 ± 1 kJ/mol  (loss of water)